Lowest calculated barriers found (gas phase, electronic energies; closed-shell steps only; machine-learned potential, ±0.6 kcal/mol)

From C[C@@H]1C[C@@H](N)[C@H](C)N1

| product | reaction energy (kcal/mol) | barrier (kcal/mol) |
|---|---|---|
| C=CC[C@@H](N)[C@H](C)N | 14.2 | 68.4 |
| C/C=N/[C@@H](C)[C@@H](C)N | 8.2 | 103.6 |